Computed reactant, transition state and product (gas phase, no zero-point energy; ±2 kJ/mol)

C=C(C)C(CC)CCN → C=CC(CC)C(=C)C.N (loss of ammonia)

Start (Å)
C 2.48 0.72 -1.23
C 1.18 0.43 -1.31
C 0.55 -0.01 -2.60
C 0.22 0.50 -0.13
C 0.73 1.35 1.03
C -0.30 1.54 2.13
C -0.16 -0.93 0.33
C -1.66 -1.15 0.44
N -1.93 -2.48 0.97
H 2.94 1.06 -0.31
H 3.11 0.63 -2.09
H 1.30 -0.13 -3.38
H 0.03 -0.96 -2.48
H -0.18 0.72 -2.93
H -0.69 0.97 -0.51
H 1.04 2.32 0.65
H 1.62 0.88 1.46
H 0.08 2.19 2.92
H -1.21 2.00 1.73
H -0.58 0.59 2.59
H 0.31 -1.14 1.30
H 0.25 -1.67 -0.37
H -2.11 -0.96 -0.54
H -2.08 -0.42 1.13
H -2.93 -2.64 1.05
H -1.59 -3.18 0.32

Saddle point (Å), 306 kJ/mol above the start
C 2.50 0.73 -1.02
C 1.20 0.66 -1.35
C 0.76 0.73 -2.79
C 0.10 0.45 -0.34
C 0.39 1.18 0.98
C -0.82 1.32 1.90
C -0.14 -1.05 -0.20
C -1.48 -1.53 0.26
N -1.09 -2.23 1.60
H 2.83 0.67 0.00
H 3.26 0.83 -1.78
H 1.61 0.75 -3.47
H 0.14 -0.13 -3.04
H 0.16 1.62 -2.95
H -0.79 0.94 -0.76
H 0.77 2.18 0.76
H 1.19 0.65 1.51
H -0.58 1.93 2.76
H -1.65 1.78 1.37
H -1.16 0.35 2.27
H -0.03 -1.92 1.32
H 0.19 -1.59 -1.08
H -1.96 -2.29 -0.35
H -2.21 -0.76 0.51
H -1.48 -1.81 2.44
H -1.26 -3.24 1.60

Product (Å), +41 kJ/mol from the start
C 2.39 1.13 -1.37
C 1.08 0.93 -1.56
C 0.48 0.93 -2.93
C 0.11 0.65 -0.43
C 0.64 1.03 0.96
C -0.44 1.02 2.02
C -0.28 -0.80 -0.47
C -1.51 -1.25 -0.71
N -1.50 -2.74 2.68
H 2.84 1.13 -0.39
H 3.05 1.30 -2.21
H 1.23 1.11 -3.70
H -0.01 -0.03 -3.14
H -0.29 1.70 -3.01
H -0.79 1.25 -0.62
H 1.09 2.02 0.90
H 1.44 0.34 1.24
H -0.03 1.25 3.00
H -1.21 1.76 1.79
H -0.94 0.05 2.08
H -1.21 -2.33 1.80
H 0.53 -1.50 -0.30
H -1.73 -2.31 -0.74
H -2.34 -0.57 -0.89
H -1.08 -2.19 3.42
H -1.08 -3.66 2.73

Changing bonds at start, saddle and product (Å; atoms numbered as listed): C7-H21 1.09, 1.75, 2.89; C8-N9 1.46, 1.56, 3.70; N9-H21 2.63, 1.14, 1.01


CC(C#N)[SiH2]N(C)C → CC=C=N[SiH2]N(C)C ([1,3] shift of a group)

Start (Å)
C 1.69 0.81 2.27
C 1.07 0.79 0.87
C 2.04 0.39 -0.14
N 2.78 0.02 -0.95
Si -0.41 -0.40 0.77
N -1.14 -0.55 -0.75
C -2.11 0.41 -1.25
C -0.58 -1.39 -1.79
H 2.03 -0.19 2.55
H 0.95 1.13 3.00
H 2.54 1.49 2.32
H 0.72 1.79 0.60
H 0.11 -1.71 1.20
H -1.41 0.15 1.72
H -2.93 -0.11 -1.76
H -1.66 1.11 -1.96
H -2.53 0.98 -0.43
H 0.12 -2.11 -1.36
H -1.38 -1.95 -2.29
H -0.04 -0.81 -2.54

Saddle point (Å), 195 kJ/mol above the start
C 1.82 0.77 2.80
C 1.29 1.22 1.47
C 1.69 0.64 0.30
N 1.69 -0.08 -0.66
Si -0.21 -0.24 0.34
N -1.02 -0.59 -1.11
C -2.17 0.17 -1.57
C -0.47 -1.45 -2.14
H 2.17 -0.26 2.76
H 1.03 0.82 3.56
H 2.64 1.40 3.14
H 0.87 2.21 1.38
H 0.21 -1.40 1.13
H -1.27 0.58 0.98
H -2.98 -0.51 -1.86
H -1.92 0.79 -2.43
H -2.54 0.81 -0.77
H 0.33 -2.06 -1.74
H -1.25 -2.10 -2.53
H -0.07 -0.86 -2.97

Product (Å), +42 kJ/mol from the start
C 2.49 1.61 2.93
C 1.69 1.82 1.67
C 1.26 0.83 0.92
N 0.91 -0.10 0.22
Si -0.61 -0.98 0.25
N -1.37 -1.04 -1.26
C -2.16 0.07 -1.76
C -0.85 -1.88 -2.33
H 2.70 0.55 3.08
H 1.95 1.97 3.81
H 3.44 2.13 2.88
H 1.46 2.82 1.34
H -0.24 -2.35 0.64
H -1.53 -0.33 1.20
H -3.00 -0.31 -2.34
H -1.58 0.74 -2.40
H -2.56 0.65 -0.93
H -0.31 -2.73 -1.91
H -1.68 -2.27 -2.93
H -0.18 -1.34 -2.99

Bond lengths, start to saddle to product (Å; atoms in order): C2-Si5 1.90, 2.37, 3.90; N4-Si5 3.66, 2.16, 1.75